Calculated reactions, lowest barriers found (electronic energies, gas phase; reactants and products apart; closed-shell steps only)

# NN1CS1.O=CC(F)Br
* O[C@H](NN1CS1)[C@H](F)Br, ΔE -17 ± 1 kcal/mol; activation energy 33 ± 1 kcal/mol  (addition)

---

# C=C1CC[C@]1(C#N)[C@H](C)O
* C=CO.CC1=C(C#N)CC1, ΔE 22 ± 1 kcal/mol; activation energy 56 ± 1 kcal/mol
* C#CCCC(=C=N)C(C)O, ΔE 36 ± 1 kcal/mol; activation energy 73 ± 1 kcal/mol
* C=CC1(C#N)CCC1=C.O, ΔE 19 ± 1 kcal/mol; activation energy 73 ± 1 kcal/mol  (loss of water)
* C=C1CC[C@@]12C(=N)O[C@H]2C, ΔE 13 ± 1 kcal/mol; activation energy 81 ± 1 kcal/mol
* C[C@@H]1OC[C@H]2CC[C@@]21C#N, ΔE 16 ± 1 kcal/mol; activation energy 86 ± 1 kcal/mol
* C=C1CCC1C#N.CC=O, ΔE 17 ± 1 kcal/mol; activation energy 92 ± 1 kcal/mol  (loss of acetaldehyde)
* C.C=C1CCC1(C#N)C=O, ΔE 15 ± 1 kcal/mol; activation energy 96 ± 1 kcal/mol  (loss of methane)

---

# COCC(C)(N)N
* COCC(C)=N.N, ΔE 13 ± 1 kcal/mol; activation energy 55 ± 1 kcal/mol  (loss of ammonia)
* CO[CH-]C(C)(N)[NH3+], ΔE 67 ± 1 kcal/mol; activation energy 72 ± 1 kcal/mol  ([1,3] hydrogen shift)
* C=C(N)COC.N, ΔE 16 ± 1 kcal/mol; activation energy 75 ± 1 kcal/mol  (loss of ammonia)
* CC1(N)CN1.CO, ΔE 29 ± 1 kcal/mol; activation energy 85 ± 1 kcal/mol  (loss of methanol)
* CO.NC1(N)CC1, ΔE 26 ± 1 kcal/mol; activation energy 100 ± 1 kcal/mol  (loss of methanol)

---

# C/C(C=O)=C/Cl.ClC1(CBr)CN1
* C/C(=C/O)[C@H](Cl)N1C[C@]1(Cl)CBr, ΔE -15 ± 1 kcal/mol; activation energy 25 ± 1 kcal/mol  (addition)
* C/C(=C/O)[C@H](Cl)[C@@H]1N[C@@]1(Cl)CBr, ΔE -16 ± 1 kcal/mol; activation energy 57 ± 1 kcal/mol  (addition)
* C/C=C/Cl.O=CN1CC1(Cl)CBr, ΔE 0 ± 1 kcal/mol; activation energy 65 ± 1 kcal/mol

---

# CNCC(C)N=C=C=S
* C=CCNC.N#CC=S, ΔE -7 ± 2 kcal/mol; activation energy 33 ± 2 kcal/mol
* C/C=C/NC.N#CC=S, ΔE -13 ± 2 kcal/mol; activation energy 34 ± 2 kcal/mol
* CC1CNCC(C=S)=N1, ΔE -43 ± 2 kcal/mol; activation energy 35 ± 2 kcal/mol
* CNCC(C)=[N+]=C=C[S-], ΔE 0 ± 2 kcal/mol; activation energy 48 ± 2 kcal/mol  ([1,4] hydrogen shift)

---

# COC(C)CC#CCl
* C=C=CCl.C=COC, ΔE 19 ± 1 kcal/mol; activation energy 60 ± 1 kcal/mol
* C=CCC#CCl.CO, ΔE 21 ± 1 kcal/mol; activation energy 70 ± 1 kcal/mol  (loss of methanol)
* C=C=C(C)Cl.CC=O, ΔE -4 ± 1 kcal/mol; activation energy 90 ± 1 kcal/mol  (loss of acetaldehyde)
* CC1=C(Cl)CC(C)O1, ΔE -46 ± 1 kcal/mol; activation energy 99 ± 1 kcal/mol

---

# C1CC12CON2.C=CCN=C
* C=NCC(C)N1OCC12CC2, ΔE -26 ± 1 kcal/mol; activation energy 70 ± 1 kcal/mol  (addition)

---

# BO[C@](N)(O)[C@@](C)(O)OCCl
* BO.CC(O)(OCCl)C(=N)O, ΔE 10 ± 1 kcal/mol; activation energy 46 ± 1 kcal/mol
* BOC(N)(O)C(C)=O.OCCl, ΔE 14 ± 1 kcal/mol; activation energy 53 ± 1 kcal/mol